Computed reactant, transition state and product (electronic energies, gas phase; ±0.6 kcal/mol)

CN(O)[Si]1(F)CNO1 → C=[NH+][Si]([O-])(F)N(C)O

Start (Å)
C 1.275 1.312 0.674
N -0.131 0.989 0.681
O -0.674 1.117 1.995
Si -0.888 -0.201 -0.265
F -2.429 -0.014 -0.011
C -0.369 -1.973 -0.473
N -0.108 -1.594 -1.897
O -0.368 -0.107 -1.821
H 1.660 1.120 -0.327
H 1.422 2.367 0.903
H 1.830 0.714 1.399
H -1.210 1.915 1.948
H -1.134 -2.741 -0.413
H 0.525 -2.291 0.061
H 0.894 -1.601 -2.060

Saddle point (Å), 17.7 kcal/mol above the start
C 1.277 1.300 0.833
N -0.105 0.912 0.687
O -0.766 0.883 1.944
Si -0.742 -0.053 -0.549
F -2.299 -0.066 -0.331
C -0.250 -1.967 -0.486
N -0.372 -1.770 -1.838
O -0.142 0.226 -1.976
H 1.754 1.205 -0.142
H 1.348 2.338 1.155
H 1.790 0.668 1.559
H -1.341 1.655 1.929
H -1.103 -2.463 -0.035
H 0.725 -2.153 -0.044
H 0.521 -1.700 -2.313

Product (Å), -42.2 kcal/mol from the start
C 1.187 1.652 0.522
N -0.107 1.028 0.385
O -0.421 0.254 1.555
Si -0.644 0.268 -1.060
F -2.159 -0.098 -0.744
C -0.433 -2.368 0.006
N -0.005 -1.495 -0.814
O -0.125 0.736 -2.407
H 1.426 2.103 -0.438
H 1.160 2.431 1.285
H 1.966 0.932 0.784
H -1.098 0.777 1.995
H -1.285 -2.121 0.620
H 0.041 -3.338 0.091
H 0.792 -1.748 -1.387

Bond lengths, start to saddle to product (Å; atoms in order): Si4-C6 1.86, 1.98, 2.85; N7-O8 1.51, 2.01, 2.74; Si4-N7 2.28, 2.18, 1.89